Retro-[4+2] cycloaddition, calculated (electronic energies, gas phase; products apart; closed-shell steps only; from a machine-learned potential, ±0.6 kcal/mol)

(barrier, reaction energy; kcal/mol)
CC1=C=CN=C(C)C1 | C#CC(=C)C.CC#N | 31.9 | -6.4
NC1=N[C@H](S)C[C@H](N)O1 | C=CN.NC(=O)/N=C\S | 34.7 | +19.6
OC1C=CSC(C(S)S)=N1 | N#CC(S)S.O/C=C/C=S | 37.0 | +26.4
O=C[SiH2]C1COC=C=N1 | C#C/N=C/[SiH2]C=O.C=O | 40.7 | +10.5
C=N[C@H]1N=NC(=S)O[C@@H]1C | C=N/C=N\N=C=S.CC=O | 47.7 | +8.9
C[C@H]1C=C=C[C@H](F)C1 | C#C/C=C/F.C=CC | 47.7 | +18.4
CC1=CSCOC1=O | C=O.CC(=C=O)C=S | 53.1 | +43.3
CC1=C(C)C(C)COC1=S | C/C=C(\C)C(C)=C=S.C=O | 67.4 | +46.9
CC1(Cl)C=COC(=O)C1 | C/C(Cl)=C/C=O.C=C=O | 71.4 | +42.8
CS[C@H]1C=C(C)[C@](C)(Cl)OC1 | C=O.CS/C=C\C(C)=C(/C)Cl | 71.6 | +36.3